Loss of acetone: 4 computed examples (gas phase, electronic energies; products apart; ±0.6 kcal/mol)

reaction energy, barrier in kcal/mol
- C=NC(OC(C)C)SC → C/N=C\SC.CC(C)=O: -1.5, 52.0
- C=NC(OC(C)C)SC → C/N=C/SC.CC(C)=O: -3.3, 41.4
- CC(C)(O)NCCO → CC(C)=O.NCCO: 8.8, 42.3
- C[C@@H](O)[C@H](OC(C)(C)O)SS → CC(C)=O.C[C@@H](O)[C@H](O)SS: 8.7, 46.9